Addition, calculated (electronic energies, gas phase; relative to separate molecules; closed-shell steps only; machine-learned potential)

(barrier, reaction energy; kJ/mol)
Br.O=C/C=C/c1ccco1 → O=CCC(Br)c1ccco1: 123 ± 3, -51 ± 3
NC/C=C/C=O.[SiH4] → NCC/C=C\O[SiH3]: 114 ± 2, -166 ± 2
C=P.NCCO → CPC(N)CO: 291 ± 2, -113 ± 2
Cl.N/C=C/C=O → NC(Cl)/C=C\O: -4 ± 2, -19 ± 2
C#CCN.c1ccncc1 → NC=C=CC1C=NC=CC1: 195 ± 3, 22 ± 3
CC#CCN.CC(=O)O → CC(=C=CN)OC(C)O: 223 ± 3, 25 ± 3
CBC.O=C/C=C/c1ccc(Cl)cc1 → CB(C)C1C=C(Cl)C=C/C1=C\CC=O: 241 ± 4, 6 ± 4
NCc1ccncc1.O=[O+][O-] → NC(OOO)c1ccncc1: 51 ± 9, -219 ± 3
Cl.O=C/C=C\c1cccs1 → O=CC(Cl)/C=C1\CC=CS1: 152 ± 3, 24 ± 3
C=C(C)CN.CO → COC(C)(C)CN: 211 ± 2, -74 ± 2
C=CC=O.c1c[nH]cn1 → C=C(C=O)C1N=CCN1: 237 ± 3, 17 ± 3
C=CCN.CP(C)C → C=CCN[PH](C)(C)C: 229 ± 2, 97 ± 2
Cl.O=C/C=C/CCl → O=CCC(Cl)CCl: 173 ± 2, -70 ± 2
CS(=O)(=O)CN.FB(F)F → CS(=O)(=[OH+])C(N)[B-](F)(F)F: 256 ± 3, 78 ± 3
BO.O=C/C=C\F → O=CC(BO)CF: 85 ± 2, -148 ± 2